[3,3] sigmatropic shift, calculated reaction energy and barrier (electronic energies, gas phase; closed-shell steps only; from a machine-learned potential, ±3 kJ/mol)

(reaction energy, barrier; kJ/mol)
N#COC1C=CCN1>>O=C=NC1C=CNC1  -87  22
CC1(C(F)=C=S)CC1=O>>C=C1OC(=S)C(F)=C1C  -226  62
C=C[C@@]1(C)C[C@H]1C=C=O>>CC1=CCC(=O)C=CC1  -129  86
C#C[C@@H]1OO[C@@H]1N=C>>C1=CC/N=C\OOC=1  -41  105
C=CONC(=S)C1CN1>>N=C(SCC=O)C1CN1  -180  109
C#CC(C)CC#COP>>C=C=C(C=C=CC)OP  -46  144
C=C=NC(O)C(=O)CC>>CC/C(=C\O)OCC#N  11  153
C=C(F)C(C)(Br)N=C=NC>>C/C(Br)=C(\F)CN(C)C#N  -8  161
N#CP1CCC(=S)C1>>C=C1CCP=C=NS1  191  215
C=C1CCCN(C=O)C1>>C=C1CCC/N=C/OC1  155  292